Substituent effects on [R]c1cc(=O)cco1 ([1,3] hydrogen shift), computed (gas phase, electronic energies; closed-shell steps only; lowest routes found; machine-learned potential, ±3 kJ/mol)

R = difluoromethyl: O=c1ccoc(C(F)F)c1 → OC1=C=C(C(F)F)OC=C1

R,barrier relative to R = H / kJ/mol,reaction energy / kJ/mol
amino,-9,164
formyl,-7,179
difluoromethyl,-7,179
cyano,-7,180
cyanomethyl,-6,181
fluoro,-5,172
chloro,-4,181
trifluoromethyl,-3,186
silyl,-1,192
trifluoromethoxy,0,178
H,0,190
methoxymethyl,0,191
methylthio,1,181
carbamoyl,11,173
dihydroxyboryl,13,167
(R = H: 269 kJ/mol)